Calculated relative energies of isomers, kJ/mol (gas phase, electronic energies; best shapes found; from a machine-learned potential, ±3 kJ/mol)

| isomer | energy |
|---|---|
| O=C(F)NC1=CCC(O)C1 | 0 |
| O=C(F)/N=C1/CCC(O)C1 | 19 |
| C=C(CCC=O)NC(=O)F | 24 |
| C/C(CCC=O)=N\C(=O)F | 40 |
| CC/C(CC=O)=N/C(=O)F | 55 |
| C=C(C/C=C/O)NC(=O)F | 71 |
| O/C(F)=N\C1=CC(O)CC1 | 83 |
| O/C(F)=N\[C@]12C[C@H](O)[C@H]1C2 | 206 |

---

| isomer | energy |
|---|---|
| C#CC(=C=C)/N=C(\C)N | 0 |
| C#CC(C#C)=NC(C)N | 55 |
| C#CC1=C=C[NH2+]C(C)[N-]1 | 182 |